Calculated reaction path (electronic energies, gas phase; from a machine-learned potential, ±3 kJ/mol)

N#CCC1NC(=O)NC1=O → N#CCC1NC(O)=NC1=O ([1,3] hydrogen shift)

Start (Å)
O 1.78 2.39 -0.83
C 1.17 1.36 -0.73
N 0.00 1.12 -0.05
C -0.50 -0.22 -0.27
C 0.64 -0.87 -1.05
O 0.71 -2.03 -1.36
N 1.54 0.13 -1.29
C -0.76 -1.00 1.02
C -1.82 -0.36 1.80
N -2.66 0.20 2.37
H -0.57 1.89 0.24
H -1.40 -0.22 -0.89
H 2.41 0.00 -1.78
H -1.05 -2.02 0.77
H 0.14 -1.03 1.62

Saddle point (Å), 229 kJ/mol above the start
O 1.96 2.09 -0.98
C 1.13 1.17 -0.75
N -0.03 1.08 -0.09
C -0.53 -0.28 -0.28
C 0.62 -0.96 -1.08
O 0.63 -2.12 -1.37
N 1.55 0.03 -1.30
C -0.77 -1.02 1.03
C -1.82 -0.35 1.80
N -2.64 0.24 2.37
H -0.56 1.86 0.26
H -1.43 -0.29 -0.89
H 2.45 0.98 -1.57
H -1.07 -2.04 0.80
H 0.14 -1.05 1.62

Product (Å), +71 kJ/mol from the start
O 1.86 2.10 -0.95
C 1.20 0.96 -0.84
N 0.07 0.97 -0.09
C -0.54 -0.34 -0.26
C 0.57 -1.07 -1.06
O 0.53 -2.24 -1.31
N 1.58 -0.16 -1.38
C -0.83 -1.06 1.05
C -1.84 -0.34 1.82
N -2.64 0.28 2.38
H -0.44 1.81 0.09
H -1.44 -0.28 -0.87
H 2.64 1.91 -1.49
H -1.16 -2.07 0.83
H 0.09 -1.13 1.64

Bond lengths, start to saddle to product (Å; atoms in order): N7–H13 1.01, 1.33, 2.33; O1–H13 2.65, 1.35, 0.96